Computed reactions, easiest found (gas phase, electronic energies; reactants and products apart; from a machine-learned potential, ±3 kJ/mol)

From C=C1CCN(OC)C1Cl

| product | barrier (kJ/mol) | reaction energy (kJ/mol) | kind |
|---|---|---|---|
| CON1C=C(CCl)CC1 | 122 | -5 | [1,3] shift of a group |
| C=C1CCN=C1Cl.CO | 238 | -100 | loss of methanol |
| C=C1CC=NC1Cl.CO | 243 | -77 | loss of methanol |

From N=CCPCO.O=C(O)C(O)F

| product | barrier (kJ/mol) | reaction energy (kJ/mol) | kind |
|---|---|---|---|
| N=CCPCOC(O)(O)C(O)F | 92 | -33 | addition |
| N=CCP(CO)O[C@@H](O)[C@@H](O)F | 241 | -71 | addition |